Calculated reaction energies (gas phase, no zero-point energy; relative to separate molecules; products apart, ions in contact; closed-shell steps only; ±0.02 eV)

{"reactant": "B[C@H](CC)[C@H](C)O", "reactions_ev": [{"product": "B/C(=C\\C)CC.O", "reaction_energy": 0.31, "type": "loss of water"}, {"product": "BCC(O)CCC", "reaction_energy": -0.05}, {"product": "BC(C=C)CC.O", "reaction_energy": 0.52, "type": "loss of water"}, {"product": "BCCC.CC=O", "reaction_energy": 0.55, "type": "loss of acetaldehyde"}]}

{"reactant": "CC=C=CCC(C)(O)Cl", "reactions_ev": [{"product": "CC=C=CCC(C)=O.Cl", "reaction_energy": 0.48, "type": "loss of hydrogen chloride"}, {"product": "C=C/C=C/C.CC(=O)Cl", "reaction_energy": -0.16}, {"product": "CC(=O)Cl.CC=C=CC", "reaction_energy": 0.44}, {"product": "C.CC=C=CCC(=O)Cl", "reaction_energy": 0.38, "type": "loss of methane"}]}

{"reactant": "C=C(O)NNC.C=N[C@H]1N[C@H]1N", "reactions_ev": [{"product": "C=N[C@H]1N[C@H]1N.C[N-]/[NH+]=C(/C)O", "reaction_energy": 0.44}]}

{"reactant": "CNCC(Cl)CO", "reactions_ev": [{"product": "CN/C=C/CO.Cl", "reaction_energy": 0.65, "type": "loss of hydrogen chloride"}, {"product": "CNCC(O)CCl", "reaction_energy": -0.04}, {"product": "C[NH2+]C/C=C\\O.[Cl-]", "reaction_energy": 0.16, "type": "loss of chloride"}, {"product": "C=C(Cl)CNC.O", "reaction_energy": 0.56, "type": "loss of water"}, {"product": "C=O.CNCCCl", "reaction_energy": 0.93, "type": "loss of formaldehyde"}]}

{"reactant": "C[C@]1(Cl)NC[Si@]1(C)O", "reactions_ev": [{"product": "CC1=NC[Si]1(C)O.Cl", "reaction_energy": 0.65, "type": "loss of hydrogen chloride"}, {"product": "C=C1NC[Si]1(C)O.Cl", "reaction_energy": 0.91, "type": "loss of hydrogen chloride"}, {"product": "CC(=N)[Si](C)(O)CCl", "reaction_energy": -0.35}, {"product": "CNC(C)(Cl)[Si](C)=O", "reaction_energy": 1.01}, {"product": "C.CC1(Cl)NC[Si]1=O", "reaction_energy": 2.01, "type": "loss of methane"}, {"product": "C=[Si](O)C(C)(Cl)NC", "reaction_energy": 1.5}]}

{"reactant": "C=C/C(=C/C)CC(N)F", "reactions_ev": [{"product": "C=C/C(=C/C)CC=N.F", "reaction_energy": 0.72, "type": "loss of hydrogen fluoride"}, {"product": "C[C@H]1CC=C1C[C@@H](N)F", "reaction_energy": 0.44, "type": "ring closure (ring of 4)"}, {"product": "C=CC(=C)CC.N=CF", "reaction_energy": 0.94}, {"product": "C/C=C1\\C[C@H](F)N[C@H]1C", "reaction_energy": -0.46}, {"product": "C/C=C1\\C[C@H](F)N[C@@H]1C", "reaction_energy": -0.43}]}

{"reactant": "CC1NSC2=C1OC2", "reactions_ev": [{"product": "C=C1SNC(C)C1=O", "reaction_energy": -2.07, "type": "ring opening"}, {"product": "C[C@H]1N=[S+][C-]2CO[C@@H]21", "reaction_energy": 0.47, "type": "hydrogen shift"}]}

{"reactant": "O=C(S)C1CO1", "reactions_ev": [{"product": "OC(=S)C1CO1", "reaction_energy": 0.13, "type": "[1,3] hydrogen shift"}, {"product": "SC1=COCO1", "reaction_energy": 0.23, "type": "[1,3] shift of a group"}, {"product": "O=CCC(=O)S", "reaction_energy": -0.92}, {"product": "C=CO.O=C=S", "reaction_energy": -0.94}, {"product": "O/C(S)=C1\\CO1", "reaction_energy": 1.41, "type": "[1,3] hydrogen shift"}, {"product": "C1CO1.O=C=S", "reaction_energy": -0.2}]}